Lowest calculated barriers found (gas phase, electronic energies; products apart; closed-shell steps only; from a machine-learned potential)

CC/C(N=N)=C(/C)CCN
→ C=C(C)C(CC)N=N.C=N: energy change +25.8 ± 0.7 kcal/mol, barrier 61.7 ± 0.7 kcal/mol
→ CCc1n[nH]cc1CCN.[H][H]: energy change -10.8 ± 0.7 kcal/mol, barrier 105.4 ± 2.1 kcal/mol

C=C(C)/C(O)=C(\O)C#CC
→ C=C(C)C(=O)C(O)=C=CC: energy change -10.6 ± 0.4 kcal/mol, barrier 41.0 ± 0.4 kcal/mol
→ CC#CC1(O)CC(C)=C1O: energy change +8.6 ± 0.4 kcal/mol, barrier 49.2 ± 0.4 kcal/mol
→ C=C(C)C(O)C(=O)C#CC: energy change -2.7 ± 0.4 kcal/mol, barrier 67.6 ± 0.4 kcal/mol